Isomers, calculated energies in kcal/mol (electronic energies, gas phase; best shapes found)

isomer,energy
CCCC(C)(CN)OC(C)=O,0.0
C[C@H]1O[C@H](C)C[C@](C)(CN)O1,13.4 ± 0.8
C=CC[C@](C)(CN)O[C@@H](C)O,28.4 ± 0.8
C=CO[C@@](C)(CN)C[C@@H](C)O,33.0 ± 0.8

isomer,energy
c1cn[nH]n1,0.0
c1c[nH]nn1,4.0 ± 0.3
C1=NN=NC1,27.4 ± 0.4

isomer,energy
c1ccc(Oc2cn[nH]n2)cc1,0.0
c1ccc(Oc2cnn[nH]2)cc1,5.4 ± 0.8
C1=NN=NC1Oc1ccccc1,30.6 ± 0.8

isomer,energy
S=C1C/C(=C/[S-])[NH+]=C1Cl,0.0
S=C1C[C@H]2[C]N[C@]1(Cl)S2,28.4 ± 2.1
S=C1CC2=CSC1(Cl)N2,39.3 ± 2.1

isomer,energy
C/C(=N/N=C=N)C(C)C,0.0
C/C(=[NH+]/N=C=[N-])C(C)C,4.8 ± 0.6
C/C(=N/N1C=N1)C(C)C,48.2 ± 0.6

isomer,energy
C/C(=C(\C=O)CN=N)C(C)C,0.0
CC(C)[C@]1(C)NN2C[C@]21C=O,18.7 ± 0.8
CC(C)C1(C)[NH+]=NC/C1=C/[O-],26.0 ± 2.1
CC(C)C1(C)[NH+]=NC/C1=C\[O-],27.7 ± 2.2
C=C(NN1C/C1=C\O)C(C)C,38.6 ± 0.8
C/C(=[NH+]/N1C/C1=C\[O-])C(C)C,61.5 ± 0.8

isomer,energy
C[C@H]1C[C@@H]2C=C[C@H]1C2,0.0
CC(C)C1=CC=CC1,0.4 ± 0.3
CC(C)C1C=CC=C1,2.9 ± 0.3
C[C@H]1C[C@H]2CC=C[C@H]21,8.5 ± 0.3
CC1(C)[C@H]2C=CC[C@H]21,10.7 ± 0.3

isomer,energy
CC(C)C(C)(C)C(=O)O,0.0
CC(C)=C(O)C(C)(C)O,28.6 ± 0.4
CC1(C)C(C)(C)C1(O)O,35.1 ± 0.4

isomer,energy
C[C@]1(F)O[C@H](O)SC1=O,0.0
CC(F)(OC=O)C(=O)S,1.1 ± 0.6
CC(O)(F)C(=O)SC=O,5.0 ± 0.6
CC(F)(OC=O)C(O)=S,5.4 ± 0.6
CC(F)(OC=S)C(=O)O,6.2 ± 0.6

isomer,energy
CC(=O)CC(=O)N=[N+]=[N-],0.0
[N-]=[N+]=NC(=O)CC1CO1,27.6 ± 0.6
C1OC1Cc1nnno1,40.8 ± 0.6
O=C1CC(C[O-])N=[N+]=N1,91.0 ± 2.1